Calculated reactions and barriers (electronic energies, gas phase; products apart; closed-shell steps only; machine-learned potential)

C[C:1]1=C[CH2:2][C@:3](C)([NH2:4])[C@H]1O → C[C@@H:1](C=[CH2:2])[C@H](O)[C:3](C)=[NH:4] (rearrangement): broken C2–C3, N4–H5; formed C1–H5; activation energy 65 ± 1 kcal/mol, ΔE = +13 ± 1 kcal/mol

CC1=CC[C@:1](C)([NH2:2])[C@H:3]1O → CC1=CC[C:1](C)=[C:3]1O.[NH3:2] (loss of ammonia): broken C1–N2, C3–H4; formed N2–H4; activation energy 69 ± 1 kcal/mol, ΔE = +8 ± 1 kcal/mol

CC1=C[CH2:1][C@](C)(N)[C@H:2]1[OH:3] → CC1=[CH:2]C(C)(N)[CH:1]=C1.[OH2:3] (loss of water): broken C1–H4, C2–O3; formed O3–H4; activation energy 70 ± 1 kcal/mol, ΔE = +12 ± 1 kcal/mol

CC1=CC[C@:1]([CH3:2])([NH2:3])[C@H]1O → CC1=CC[C:1](=[CH2:2])C1O.[NH3:3] (loss of ammonia): broken C1–N3, C2–H4; formed N3–H4; activation energy 71 ± 1 kcal/mol, ΔE = +17 ± 1 kcal/mol

C[C@@]1(N)CC=[C:1](C)[C@H:2]1[OH:3] → CC(N)(C/C=[CH:1]/C)[CH:2]=[O:3] (rearrangement): broken C1–C2, O3–H4; formed C1–H4; activation energy 86 ± 1 kcal/mol, ΔE = +9 ± 1 kcal/mol

C[C@@H]1[C@H:1]([CH3:2])[C@:3]1(F)CN → C[C@H]([CH:1]=[CH2:2])[C@H:3](F)CN (rearrangement): broken C1–C3, C2–H4; formed C3–H4; activation energy 70 ± 2 kcal/mol, ΔE = -6 ± 1 kcal/mol

NC(=S)C(O)(CCl)[O:1][CH2:2][OH:3] → NC(=S)C(O)(CCl)[OH:1].[CH2:2]=[O:3] (loss of formaldehyde): broken O1–C2, O3–H4; formed O1–H4; activation energy 51 ± 1 kcal/mol, ΔE = +16 ± 1 kcal/mol

NC(=S)[C:1](CCl)([OH:2])[O:3]CO → NC(=S)[C:1](CCl)=[O:2].OC[OH:3] (fragmentation): broken C1–O3, O2–H4; formed O3–H4; activation energy 53 ± 1 kcal/mol, ΔE = +14 ± 1 kcal/mol

NC(=S)[C:1](OCO)([OH:2])[CH2:3]Cl → NC(=S)/[C:1](OCO)=[CH:3]/Cl.[OH2:2] (loss of water): broken C1–O2, C3–H4; formed O2–H4; activation energy 76 ± 1 kcal/mol, ΔE = +22 ± 1 kcal/mol

NC(=S)[C:1](OCO)([OH:2])[CH2:3]Cl → Cl[CH3:3].NC(=S)[C:1](OCO)=[O:2] (loss of chloromethane): broken C1–C3, O2–H4; formed C3–H4; activation energy 84 ± 1 kcal/mol, ΔE = +4 ± 1 kcal/mol

CC[C:2](C/[C:3](C)=C\[CH2:4]SC)=[CH2:1] → CC[C@:2]1([CH3:1])C[C@@:3]1(C)/C=[CH:4]\SC (rearrangement): broken C4–H5; formed C1–H5, C2–C3; activation energy 46 ± 1 kcal/mol, ΔE = +7 ± 1 kcal/mol

C=C(CC)C/[C:1](C)=C\[CH2:2][S:3][CH3:4] → C=C(CC)C[CH:1](C)C=[CH2:2].[S:3]=[CH2:4] (fragmentation): broken C2–S3, C4–H5; formed C1–H5; activation energy 47 ± 1 kcal/mol, ΔE = +31 ± 1 kcal/mol

C=C(CC)[CH2:1]/[C:2](C)=[CH:3]\CSC → C=C(CC)[C@H:1]1[C@H:2](C)[C@H:3]1CSC (rearrangement): broken C1–H4; formed C1–C3, C2–H4; activation energy 76 ± 2 kcal/mol, ΔE = +8 ± 1 kcal/mol

C=C(CC)[CH2:1]/C(C)=[CH:2]\CSC → C=C(CC)/[CH:1]=C(\C)[CH2:2]CSC ([1,3] hydrogen shift): broken C1–H3; formed C2–H3; activation energy 83 ± 1 kcal/mol, ΔE = +1 ± 1 kcal/mol

CC[C:2](C/C(C)=C\[CH2:3]SC)=[CH2:1] → CC[C@:2]1([CH3:1])CC(C)=C[C@H:3]1SC (rearrangement): broken C3–H4; formed C1–H4, C2–C3; activation energy 84 ± 1 kcal/mol, ΔE = -18 ± 1 kcal/mol